Computed reactions, easiest found (gas phase, no zero-point energy; reactants and products apart; closed-shell steps only; machine-learned potential)

# C[C@]1(N)CON[C@H]1O
- CC(N)(C=O)CON: ΔE = 7.8 ± 0.6 kcal/mol   barrier 36.5 ± 0.6 kcal/mol
- CC1(N)C=NOC1.O: ΔE = 3.3 ± 0.6 kcal/mol   barrier 53.5 ± 0.6 kcal/mol  (loss of water)
- C[C@]1([NH3+])[CH-]ON[C@H]1O: ΔE = 71.7 ± 0.6 kcal/mol   barrier 72.6 ± 0.6 kcal/mol  ([1,3] hydrogen shift)

# CSCSC(=O)CCc1ccccc1
- CSCS[C@]1(O)CC=C2C=CC=C[C@H]21: ΔE = 36.3 ± 1.0 kcal/mol   barrier 79.2 ± 2.2 kcal/mol

# O=C(Cc1ccc(Cl)cc1)SCc1ccc(F)cc1
- C=C1C=CC(F)=CC1OC(=S)Cc1ccc(Cl)cc1: ΔE = 42.4 ± 1.3 kcal/mol   barrier 56.6 ± 1.3 kcal/mol  ([3,3] sigmatropic shift)

# C=CCc1ccc[nH]1.C=P
- C=CC[C@]12C=C[C@H](N1)PC2: ΔE = -12.0 ± 0.7 kcal/mol   barrier 11.2 ± 0.7 kcal/mol  ([4+2] cycloaddition)
- C=CCC1=CC(PC)C=N1: ΔE = -15.5 ± 0.7 kcal/mol   barrier 29.4 ± 0.7 kcal/mol  (addition)
- C=CCC1=NC=CC1PC: ΔE = -16.2 ± 0.7 kcal/mol   barrier 30.7 ± 0.7 kcal/mol  (addition)
- C=CCC1=NC=CC1CP: ΔE = -9.0 ± 0.7 kcal/mol   barrier 35.1 ± 0.7 kcal/mol  (addition)

# COC(=C=O)N=N
- CO/C(=C\[O-])[N+]#N: ΔE = -12.4 ± 0.5 kcal/mol   barrier 25.7 ± 0.5 kcal/mol  ([1,4] hydrogen shift)
- C[OH+]C#C[O-].N#N: ΔE = 19.9 ± 0.5 kcal/mol   barrier 37.4 ± 0.6 kcal/mol  (loss of nitrogen)
- C=O.N=NC#CO: ΔE = 42.9 ± 0.5 kcal/mol   barrier 73.7 ± 0.5 kcal/mol  (loss of formaldehyde)

# CC1CCC(=C=S)N1
- CC1CCC([C]S)=N1: ΔE = 29.7 ± 0.6 kcal/mol   barrier 44.5 ± 0.6 kcal/mol  ([1,4] hydrogen shift)
- CC1CCC(C=S)=N1: ΔE = -16.0 ± 0.6 kcal/mol   barrier 51.8 ± 2.1 kcal/mol  ([1,3] hydrogen shift)
- C=CCCC(N)=C=S: ΔE = 14.6 ± 0.6 kcal/mol   barrier 73.3 ± 0.6 kcal/mol
- CC1CC=C([C-]=S)[NH2+]1: ΔE = 54.1 ± 2.1 kcal/mol   barrier 78.8 ± 0.6 kcal/mol  (hydrogen shift)
- C/C=C\CC(N)=C=S: ΔE = 12.3 ± 0.6 kcal/mol   barrier 84.0 ± 0.6 kcal/mol
- C.S=C=C1CCC=N1: ΔE = 12.1 ± 0.6 kcal/mol   barrier 86.8 ± 2.1 kcal/mol  (loss of methane)
- C/C=N/C(=C=S)CC: ΔE = 8.4 ± 0.6 kcal/mol   barrier 104.9 ± 0.6 kcal/mol
- C/C=N\C(=C=S)CC: ΔE = 9.8 ± 0.6 kcal/mol   barrier 105.7 ± 0.6 kcal/mol